Calculated reactions and barriers (gas phase, electronic energies; reactants and products apart; ±1.7 kJ/mol)

C[OH:3].N=CC[C:1]#[CH:2]>>C[O:3][C:1](CC=N)=[CH2:2]
broken O3–H4; formed C1–O3, C2–H4
barrier 194 kJ/mol, ΔE -143 kJ/mol

C[OH:3].N=CC[C:1]#[CH:2]>>C[O:3]/[CH:2]=[CH:1]/CC=N
broken O3–H4; formed C1–H4, C2–O3
barrier 207 kJ/mol, ΔE -133 kJ/mol

---

C[OH:3].FC[CH:1]=[NH:2]>>C[O:3][CH:1](CF)[NH2:2]
broken O3–H4; formed C1–O3, N2–H4
barrier 178 kJ/mol, ΔE -75 kJ/mol

C[OH:3].N=C[CH2:1][F:2]>>C[O:3][CH2:1]C=N.[FH:2]
broken C1–F2, O3–H4; formed C1–O3, F2–H4
barrier 260 kJ/mol, ΔE -18 kJ/mol

FC[CH:1]=[NH:2].[CH3:3][OH:4]>>FC[CH:1]([NH:2][CH3:3])[OH:4]
broken C3–O4; formed C1–O4, N2–C3
barrier 307 kJ/mol, ΔE -95 kJ/mol

C[OH:3].N=[CH:1][CH2:2]F>>C[O:3][CH:1]=N.F[CH3:2]
broken C1–C2, O3–H4; formed C1–O3, C2–H4
barrier 363 kJ/mol, ΔE -25 kJ/mol

---

CO.[CH:1](=[NH:2])[Br:3]>>CO.[BrH:3].[CH:1]#[N:2]
broken C1–Br3, N2–H4; formed Br3–H4
barrier 96 kJ/mol, ΔE 25 kJ/mol

C[OH:3].N=[CH:1][Br:2]>>C[O:3][CH:1]=N.[BrH:2]
broken C1–Br2, O3–H4; formed C1–O3, Br2–H4
barrier 107 kJ/mol, ΔE -37 kJ/mol

Br[CH:1]=[NH:2].C[OH:3]>>Br[C:1][NH2:2].C[OH:3]
broken C1–H4, O3–H5; formed N2–H5, H4–O3
barrier 175 kJ/mol, ΔE 120 kJ/mol

N=[CH:1][Br:2].[CH3:3][OH:4]>>N=[CH2:1].[BrH:2].[CH2:3]=[O:4]
broken C1–Br2, C3–H5, O4–H6; formed C1–H5, Br2–H6
barrier 197 kJ/mol, ΔE 79 kJ/mol

---

C[OH:3].N=[CH:1][F:2]>>C[O:3][CH:1]=N.[FH:2]
broken C1–F2, O3–H4; formed C1–O3, F2–H4
barrier 162 kJ/mol, ΔE -43 kJ/mol

C[OH:3].F[CH:1]=[NH:2]>>C[O:3][CH:1](F)[NH2:2]
broken O3–H4; formed C1–O3, N2–H4
barrier 170 kJ/mol, ΔE -86 kJ/mol

N=[CH:1][F:2].O[CH3:3]>>N=[CH:1][CH2:3]O.[FH:2]
broken C1–F2, C3–H4; formed C1–C3, F2–H4
barrier 295 kJ/mol, ΔE -35 kJ/mol